Isomers, calculated energies in kcal/mol (gas phase, electronic energies; best shapes found; ±0.5 kcal/mol)

isomer,energy
C=CC=[PH2]F,0.0
C[C@H]1P[C@H]1F,0.7
C=CC(F)P,3.5
F[C@H]1C[C@@H]1P,9.1

isomer,energy
CC1(C)CC/C1=N/[SiH3],0.0
CC1(C)CC=C1N[SiH3],1.8
CC1(C)CC1/C=N/[SiH3],4.3
CC(C)CCC#[N+][SiH2-],21.9